Loss of water, calculated (electronic energies, gas phase; products apart; closed-shell steps only; from a machine-learned potential, ±0.7 kcal/mol)

barrier, reaction energy in kcal/mol
C=C(C)OCC(N)(O)NC → C=C(C)OCC(=N)NC.O: 39.5, +4.9
C[C@H]1N[C@@]1(O)OC(C)(C)S → CC1N=C1OC(C)(C)S.O: 62.4, +18.4
N=C(O)CCC(=O)O → N#CCCC(=O)O.O: 64.9, +9.3
CC(=O)CCC(=N)O → CC(=O)CCC#N.O: 65.3, +8.9
CN1OC2(O)CCP1CN2 → C=NC(=O)CC/P=N/C.O: 69.1, -2.8
C=C[C@H](C)O[C@@H](O)CN → C=CC(C)O/C=C\N.O: 71.8, +18.0
CO[C@H](C)[C@@H](Cl)C(O)(O)F → COC(C)/C(Cl)=C(\O)F.O: 82.5, +31.7
O=C(O)C1CN=NN1 → O.O=C=C1CN=NN1: 86.1, +47.0
CC(=O)NCC(=N)O → CC(=O)NC=C=N.O: 86.5, +41.6
N=C(O)COc1ccccc1 → N=C=COc1ccccc1.O: 88.3, +42.4